Isomers by computed energy, kJ/mol (gas phase, electronic energies; best shapes found)

S=NC1=NCC=[NH+][N-]1 < S=NC1=NNC2CN12 < C1C2NN3S4=NC34N12
0, 10 ± 9, 68 ± 9

---

C[C@@H]1C[C@@](C)(SS)C(=O)SN1 < CC(=N)CC(C)(SS)C(O)=S < C[C@H](C[C@@]1(C)SSC1=O)NS < C=CCC(C)(SS)C(=O)SN < CC1CC(C)(SS)C(=O)[NH+]1[S-]
0, 21 ± 3, 45 ± 3, 58 ± 3, 64 ± 3